Lowest calculated barriers found (gas phase, electronic energies; products in contact; machine-learned potential)

Reactions of C=CCC/C(=N/[OH2+])c1ccccc1

| product | barrier (kcal/mol) | reaction energy (kcal/mol) |
|---|---|---|
| C=CCC/C(=[NH+]/O)c1ccccc1 | 32.2 ± 0.9 | -26.5 ± 0.9 |
| [OH2+]N1C[C@@H]2CCC1=C1C=CC=C[C@H]12 | 76.1 ± 1.1 | 51.3 ± 1.1 |

---

Reactions of C/C(=N\[OH2+])C(F)F

| product | barrier (kcal/mol) | reaction energy (kcal/mol) |
|---|---|---|
| CC#[N+]C(F)F.O | 7.3 ± 0.5 | -50.2 ± 0.5 |
| C/C(=[NH+]\O)C(F)F | 35.0 ± 0.5 | -26.6 ± 0.5 |
| CC(=N)[C+](F)F.O | 35.6 ± 0.5 | -8.3 ± 0.5 |
| CC(N=[OH+])C(F)F | 52.8 ± 0.5 | 20.1 ± 0.5 |

---

Reactions of CC(C)=N[OH2+]

| product | barrier (kcal/mol) | reaction energy (kcal/mol) |
|---|---|---|
| CC#[N+]C.O | 7.0 ± 0.4 | -50.7 ± 0.3 |
| CC(C)=[NH+]O | 32.4 ± 0.3 | -26.4 ± 0.3 |
| C.CC#[N+]O | 51.6 ± 0.4 | 21.3 ± 0.4 |

---

Reactions of C[Si](C)(C)C/C=N/[OH2+]

| product | barrier (kcal/mol) | reaction energy (kcal/mol) |
|---|---|---|
| C[Si](C)(C)CC#[NH+].O | 15.5 ± 0.6 | -66.8 ± 0.6 |
| C[Si](C)(C)C/C=[NH+]/O | 31.6 ± 0.6 | -27.5 ± 0.6 |